Calculated reactions, lowest barriers found (gas phase, electronic energies; reactants and products apart; closed-shell steps only; ±0.4 kcal/mol)

# CC1=C[C@H](C)C[C@H](O)C1

| product | barrier (kcal/mol) | reaction energy (kcal/mol) |
|---|---|---|
| CC1=CC(C)C=CC1.O | 71.8 | 12.1 |
| C/C(=C/C(C)C)CC=O | 89.8 | 13.2 |
| CC(C)=CC(C)CC=O | 91.4 | 12.9 |

* * *

# CC(Br)C(N)=O.FB(F)F

| product | barrier (kcal/mol) | reaction energy (kcal/mol) |
|---|---|---|
| CC(Br)(B(F)F)C(N)=O.F | 68.0 | 32.3 |